Calculated reaction energies (gas phase, no zero-point energy; relative to separate molecules; products apart, ions in contact; closed-shell steps only; from a machine-learned potential)

CC(=O)[C@H]1CCC[C@@H](C)[C@@H]1C
- C=CC[C@@H](C)[C@H](C)/C=C(/C)O: energy change 144 ± 2 kJ/mol
- C=CC(C)CCC/C=C(/C)O: energy change 148 ± 2 kJ/mol

CC(C)(C)/C=C/[N+](=O)[O-].[CH2-][S+](C)C
- C=[S+]C.CON([O-])/C=C/C(C)(C)C: energy change 25 ± 9 kJ/mol

C=C(C)C(C)(F)C(=O)N(C)C
- C=C(C)C(=C)C(=O)N(C)C.F: energy change 50 ± 3 kJ/mol
- C=C1C[C@](O)(N(C)C)[C@@]1(C)F: energy change 112 ± 3 kJ/mol
- C/C(F)=C(\O)N(C)C.C=C=C: energy change 273 ± 3 kJ/mol
- C=C1CO[C@H](N(C)C)[C@@]1(C)F: energy change 85 ± 3 kJ/mol
- C=C(C)C(C)(F)C=O.C=NC: energy change 152 ± 3 kJ/mol
- C=C1CO[C@H](N(C)C)[C@]1(C)F: energy change 88 ± 3 kJ/mol